Substituent effects on [R]C#N with ozone ([3+2] cycloaddition), calculated (electronic energies, gas phase; relative to separate molecules; lowest routes found; from a machine-learned potential)

R = 2-oxopropyl: CC(=O)CC#N.O=[O+][O-] → CC(=O)CC1=NOOO1

| R | barrier (kJ/mol) | reaction energy (kJ/mol) |
|---|---|---|
| methylsulfonyl | 64 ± 3 | -81 ± 3 |
| hydroxy | 69 ± 2 | -108 ± 2 |
| trifluoromethyl | 73 ± 3 | -85 ± 3 |
| fluoromethyl | 74 ± 3 | -76 ± 3 |
| trimethylsilyl | 74 ± 3 | -53 ± 3 |
| tert-butyl | 76 ± 3 | -80 ± 3 |
| propargyl | 77 ± 2 | -83 ± 2 |
| benzyl | 78 ± 4 | -81 ± 4 |
| H | 78 ± 2 | -78 ± 2 |
| 2-oxopropyl | 79 ± 3 | -79 ± 3 |
| 4-aminophenyl | 79 ± 4 | -81 ± 4 |
| methyl | 80 ± 3 | -78 ± 3 |
| dihydroxyboryl | 98 ± 2 | -63 ± 2 |